Computed reactions, easiest found (gas phase, electronic energies; reactants and products apart; closed-shell steps only)

{"reactant": "C=NC(C)CCBr", "reactions_kj_mol": [{"product": "Br.C=CC(C)N=C", "barrier": 251, "reaction_energy": 99, "error": 2, "type": "loss of hydrogen bromide"}, {"product": "C/C=N/C.C=CBr", "barrier": 251, "reaction_energy": 110, "error": 2}, {"product": "C/C=N\\C.C=CBr", "barrier": 258, "reaction_energy": 125, "error": 2}, {"product": "C=[NH+][C-](C)CCBr", "barrier": 297, "reaction_energy": 126, "error": 2, "type": "[1,2] hydrogen shift"}, {"product": "Br.[C-]#[N+]C(C)CC", "barrier": 300, "reaction_energy": 60, "error": 2, "type": "loss of hydrogen bromide"}, {"product": "C[C@@H]1C[C@H](Br)CN1", "barrier": 405, "reaction_energy": -40, "error": 2}]}

---

{"reactant": "C=CC1COCCO1", "reactions_kj_mol": [{"product": "C/C=C\\COCC=O", "barrier": 214, "reaction_energy": 11, "error": 2}, {"product": "C/C=C/COCC=O", "barrier": 298, "reaction_energy": 3, "error": 1}, {"product": "C1=C/COCCOC/1", "barrier": 326, "reaction_energy": 93, "error": 2, "type": "[1,3] shift of a group"}, {"product": "C=C/C=C/OCCO", "barrier": 335, "reaction_energy": 19, "error": 1}, {"product": "C=CC(=C)OCCO", "barrier": 360, "reaction_energy": 3, "error": 1}, {"product": "C=COCC(O)C=C", "barrier": 367, "reaction_energy": 22, "error": 1}, {"product": "C=CC(C)OCC=O", "barrier": 383, "reaction_energy": -5, "error": 8}, {"product": "CC1[C@@H]2CO[C@H]1CO2", "barrier": 391, "reaction_energy": -57, "error": 2}, {"product": "C=CCC1OCCO1", "barrier": 404, "reaction_energy": -24, "error": 1}]}

---

{"reactant": "CC(C)(C)CC(C)(O)S", "reactions_kj_mol": [{"product": "CC(=S)CC(C)(C)C.O", "barrier": 169, "reaction_energy": 34, "error": 3, "type": "loss of water"}, {"product": "CC(=O)CC(C)(C)C.S", "barrier": 179, "reaction_energy": 19, "error": 3, "type": "loss of hydrogen sulfide"}, {"product": "C=C(O)CC(C)(C)C.S", "barrier": 217, "reaction_energy": 66, "error": 3, "type": "loss of hydrogen sulfide"}, {"product": "C/C(O)=C\\C(C)(C)C.S", "barrier": 228, "reaction_energy": 76, "error": 3, "type": "loss of hydrogen sulfide"}, {"product": "C=C(S)CC(C)(C)C.O", "barrier": 282, "reaction_energy": 51, "error": 3, "type": "loss of water"}, {"product": "CC(C)(C)C.CC(O)=S", "barrier": 299, "reaction_energy": 10, "error": 3}, {"product": "C.CC(C)(C)CC(O)=S", "barrier": 346, "reaction_energy": 5, "error": 9, "type": "loss of methane"}, {"product": "CC(=O)S.CC(C)(C)C", "barrier": 353, "reaction_energy": 2, "error": 3}]}

---

{"reactant": "C=C(C#CCN)OCO", "reactions_kj_mol": [{"product": "C=O.CC(=O)C#CCN", "barrier": 147, "reaction_energy": 14, "error": 3, "type": "loss of formaldehyde"}, {"product": "C=C1OCO/C1=C/CN", "barrier": 257, "reaction_energy": -103, "error": 3}]}

---

{"reactant": "CC/C(C)=N/C1(SN)CCO1", "reactions_kj_mol": [{"product": "C=C(/N=C(\\C)CC)SN.C=O", "barrier": 185, "reaction_energy": 66, "error": 3, "type": "retro-[2+2] cycloaddition"}, {"product": "C=C(CC)/N=C(/OCC)SN", "barrier": 280, "reaction_energy": -37, "error": 3}]}

---

{"reactant": "C1=NC=CCN=1.CO/C(F)=C\\O", "reactions_kj_mol": [{"product": "CO[C@@](F)(C=O)[C@H]1CCN=C=N1", "barrier": 117, "reaction_energy": -171, "error": 4, "type": "addition"}, {"product": "CO[C@]1(F)[C@@H]2C=NC(=NC2)[C@@H]1O", "barrier": 198, "reaction_energy": -29, "error": 4, "type": "[4+2] cycloaddition"}]}